Lowest calculated barriers found (gas phase, electronic energies; reactants and products apart; closed-shell steps only; from a machine-learned potential, ±0.03 eV)

reaction, reaction energy, barrier (eV)
CCNSC(OC)C(O)O>>CCNSC(C=O)OC.O,0.58,2.07
CCNSC(OC)C(O)O>>CO.O=CO.[CH]SNCC,2.51,2.70
CCNSC(OC)C(O)O>>CCNS/C(=C\O)OC.O,0.88,2.97
CCNSC(OC)C(O)O>>CCNS/C(=C/O)OC.O,0.74,3.01
C=C1CC1C=O.Cc1ncn[nH]1>>Cc1ncnn1[C@@]1(C)C[C@@H]1C=O,-1.51,2.67
C=CC#CC1NCCN1C>>C=CC#C/C=N/CCNC,0.26,2.61
C=CC#CC1NCCN1C>>C=CC#CC(N=C)N(C)C,0.66,4.79
N=COC(=O)Cl.N=CSN=C=O>>N=CSN(C(=O)Cl)C(=O)NC=O,-1.51,1.76
CBN(CC)C(C)(N)CON>>CBNCC.CC(=N)CON,0.42,3.04
C=C/C(P)=C/O.[SH+]=CC=[B-]1CC1>>OC1C(P)=CCC2[SH+][B-]3(CC3)C21,-1.34,1.04